Computed reactions, easiest found (electronic energies, gas phase; products apart; closed-shell steps only; ±2 kJ/mol)

Reactions of N#CCPCC(=O)O
→ OC1(O)CPC=C=N1: activation energy 262 kJ/mol; reaction energy 209 kJ/mol
→ N#CCPC=C(O)O: activation energy 293 kJ/mol; reaction energy 84 kJ/mol  ([1,3] hydrogen shift)
→ C=C=O.N#CCPO: activation energy 294 kJ/mol; reaction energy 138 kJ/mol  (loss of ketene)
→ CPCC#N.O=C=O: activation energy 321 kJ/mol; reaction energy -24 kJ/mol  (loss of carbon dioxide)
Reactions of COCCPCCO
→ C=CPCCOC.O: activation energy 282 kJ/mol; reaction energy 51 kJ/mol  (loss of water)
→ CO.OCCP1CC1: activation energy 301 kJ/mol; reaction energy 53 kJ/mol  (loss of methanol)
→ C=PCCO.COC: activation energy 333 kJ/mol; reaction energy 105 kJ/mol
→ C=PCCOC.CO: activation energy 342 kJ/mol; reaction energy 109 kJ/mol  (loss of methanol)
→ C=O.COCCPC: activation energy 382 kJ/mol; reaction energy 79 kJ/mol  (loss of formaldehyde)
Reactions of CC(C)(F)C(C)(O)ON
→ CC(=O)C(C)(C)F.NO: activation energy 208 kJ/mol; reaction energy 49 kJ/mol
→ C=C(C)C(C)(O)ON.F: activation energy 266 kJ/mol; reaction energy 70 kJ/mol  (loss of hydrogen fluoride)
→ C.CC(C)(F)C(=O)ON: activation energy 344 kJ/mol; reaction energy 7 kJ/mol  (loss of methane)
Reactions of CC(=O)OCN(C#[O+])C(C)(C)C
→ CC(=O)OCC(C)(C)N(C)C#[O+]: activation energy 453 kJ/mol; reaction energy 17 kJ/mol